Reactions found by calculation (electronic energies, gas phase; reactants and products apart; from a machine-learned potential, ±0.7 kcal/mol)

CCC1N=COC[N:1]1[CH2:2][OH:3]>>CCC1N=COC[NH:1]1.[CH2:2]=[O:3]
broken N1–C2, O3–H4; formed N1–H4
ΔE = 16 kcal/mol   barrier 43 kcal/mol

CC[CH:1]1N=[CH:2]OC[N:3]1[CH2:4][OH:5]>>CC/[CH:1]=N/[CH:2](OC[N:3]=[CH2:4])[OH:5]
broken C1–N3, C4–O5; formed C2–O5
ΔE = 16 kcal/mol   barrier 60 kcal/mol

CCC1N=[CH:1][O:2]CN1CO>>CCC([N+]#[C-:1])N(CO)C[OH:2]
broken C1–O2, C1–H3; formed O2–H3
ΔE = 20 kcal/mol   barrier 72 kcal/mol

CCC1[N:1]=C[O:2][CH2:3][N:4]1[CH2:5]O>>CCC([N:1](C=[O:2])[CH2:5]O)[N:4]=[CH2:3]
broken O2–C3, N4–C5; formed N1–C5
ΔE = -4 kcal/mol   barrier 77 kcal/mol

* * *

C/N=C(\C)[N:1]=[NH:2].O=C(CCl)C[NH2:3]>>C/N=C(\C)[NH:1][NH:2][NH:3]CC(=O)CCl
broken N3–H4; formed N1–H4, N2–N3
ΔE = -8 kcal/mol   barrier 46 kcal/mol